Loss of propene, calculated (electronic energies, gas phase; products apart; closed-shell steps only)

(barrier, reaction energy; kcal/mol)
C=C(C)O[C@@H](C)O[C@@H](C)F → C=CC.CC(=O)OC(C)F: 94.2 ± 0.7, -5.6 ± 0.7
CCC(Br)BN → C=CC.NBBr: 52.8 ± 0.4, 3.9 ± 0.4
CCCN=[N+]=[N-] → C=CC.[N-]=[N+]=N: 45.3 ± 0.4, 18.6 ± 0.4
C=CCC(=N)OC=C → C=CC.C=COC#N: 56.9 ± 0.6, 27.8 ± 0.6
CC(C)N(C)CON → C=CC.CNCON: 71.6 ± 0.6, 17.8 ± 0.6
C=CCCS → C=CC.C=S: 41.6 ± 0.4, 26.5 ± 0.3
COC[C@@]12C[C@@H](C)C1=CN2S → C#C/C(COC)=N/S.C=CC: 77.1 ± 0.8, 0.5 ± 0.8
CCCC(C)(C#N)SC → C=CC.CSC(C)=C=N: 70.1 ± 0.7, 49.6 ± 0.6
C=CCC(C)(Cl)OC(=C)C → C=C(C)OC(=C)Cl.C=CC: 67.6 ± 0.7, 28.6 ± 0.7
C=C(C)CS → C=CC.C=S: 59.2 ± 2.0, 29.6 ± 0.4